[1,5] hydrogen shift, calculated (gas phase, electronic energies; closed-shell steps only)

(reaction energy; eV)
- C/C(N)=C/[N+](=O)[O-] → CC(=N)/C=[N+](/[O-])O: +0.51 ± 0.02
- C=C(C)C(Cl)C(N=S)=C(C)C → C=C(C)/C(=N\S)C(Cl)C(=C)C: -0.47 ± 0.09
- O/C=C\C=C\[SiH3] → O=C/C=C\C[SiH3]: -0.25 ± 0.02
- N#Cc1ccc(/C=C/C=C\S)cc1 → N#Cc1ccc(C/C=C\C=S)cc1: +0.18 ± 0.04
- CS/C=C/C=C\O → CSC/C=C\C=O: -0.19 ± 0.02
- C=C(C=O)C1=NC=CC1 → C=C(C=O)C1=CCC=N1: -0.05 ± 0.03
- CC#C/C(C)=C/C=O → C=C(C#CC)/C=C\O: +0.25 ± 0.01
- CC(=O)OC(C)=[OH+] → C=C(O)OC(C)=[OH+]: +0.98 ± 0.01
- CC(=O)N/C=C\C=C\Cl → CC(=O)/N=C/C=C\CCl: +0.40 ± 0.03
- C/C(O)=C/c1ccccc1 → CC(=O)/C=C1/C=CC=CC1: +0.85 ± 0.02
- C=C/C=C(/C)CC → C/C=C\C(C)=C/C: +0.02 ± 0.01
- C=C/C=C\C(C)=O → C=C=C/C=C(/C)O: +0.84 ± 0.01
- COC(=O)/C=C(\C)C(F)F → C=C(/C=C(\O)OC)C(F)F: +1.05 ± 0.03
- C=C/C=C\C1CO1 → C/C=C\C=C1\CO1: +0.18 ± 0.01
- C/C(=C\S(C)=O)CF → [CH2-]/C(=C\[S+](C)O)CF: +1.05 ± 0.03
- CC1C=C(CF)C=CN1 → CC1CC(CF)=CC=N1: -0.06 ± 0.03
- CC#C/C=C(/C)COC → CC=C=C/C(C)=C/OC: -0.04 ± 0.02
- Cc1c(O)c[nH]c1BO → CC1=C(O)CN=C1BO: +0.65 ± 0.03
- COC/C=C/C=C\[SiH3] → COCC/C=C\C=[SiH2]: +0.74 ± 0.02
- COC/C(C)=C/C(C)=O → CO/C=C(C)\C=C(\C)O: +0.10 ± 0.02
- C#CC/C=C/C=C/[SiH3] → C#CCC/C=C\C=[SiH2]: +0.83 ± 0.02
- C/C=C/C(N)=O → C=C/C=C(/N)O: +0.96 ± 0.02
- F/C=C/C=C/CCl → FC/C=C\C=C/Cl: +0.09 ± 0.02
- COC/C(C)=C\C(=O)O → C=C(C=C(O)O)COC: +0.85 ± 0.02
- C#C/C=C/C=C/OC(F)(F)F → C=C=CC=C=COC(F)(F)F: +0.76 ± 0.03